Loss of ethane, calculated (gas phase, electronic energies; products apart; closed-shell steps only)

barrier, reaction energy in eV
CCSC(=C=N)CO | CC.N#CC(=S)CO | 3.00 ± 0.02 | -0.04 ± 0.02
CCC(O)/C=C(/C)CO | CC.CC(/C=C/O)=C\O | 3.31 ± 0.02 | 0.62 ± 0.02
CCC(C=N)/C=C\O | CC.N=C/C=C\C=O | 3.35 ± 0.03 | 0.74 ± 0.02
C=[N+](CC(=O)OC)[BH-](C)C | CBN1COC(=O)C1.CC | 3.61 ± 0.03 | -1.00 ± 0.03
CC[C@](C)(O)C[C@@H](C)Br | CC.CC(=O)CC(C)Br | 3.82 ± 0.03 | 0.41 ± 0.03
CCC(O)/C=C(/C)CO | C/C(=C/C=O)CO.CC | 3.96 ± 0.02 | 0.42 ± 0.02
CCC(N)(C=N)OC | CC.COC(=N)C=N | 4.19 ± 0.02 | 0.38 ± 0.02
CCC(=N)NC | CC.CN=C=N | 4.23 ± 0.02 | 1.00 ± 0.02
C=C(COC(C)(N)CC)OC | C=C(COC(C)=N)OC.CC | 4.34 ± 0.03 | 0.54 ± 0.03
CCC(=O)C1CC1(C)C | CC.CC1(C)CC1=C=O | 4.45 ± 0.02 | 1.71 ± 0.02
CCC(=N)NC | CC.CNC#N | 4.60 ± 0.02 | 0.84 ± 0.02
CCC1CCCC1(C)C | CC.CC1(C)C=CCC1 | 5.09 ± 0.02 | 0.91 ± 0.02